Calculated reaction energies (gas phase, no zero-point energy; reactants and products apart; closed-shell steps only)

From C[Si](C)(C)C1CO1.O=CO

| product | reaction energy (kcal/mol) | kind |
|---|---|---|
| C[Si](C)(C)C(CO)OC=O | -27.4 ± 0.7 |  |
| CC(CO)[Si](C)(C)OC=O | -59.5 ± 0.7 |  |
| C[Si](C)(C)[C@H]1CO[C@@H](O)O1 | -21.8 ± 0.7 |  |
| C[Si](C)(C)C(O)COC=O | -27.0 ± 0.7 |  |
| C[Si](C)(C)O[C@H](O)[C@H]1CO1 | -28.4 ± 0.7 |  |
| C[Si](C)(C)C(CO)C(=O)O | -46.4 ± 0.7 |  |

* * *

From ClC1CO1.O=CO

| product | reaction energy (kcal/mol) | kind |
|---|---|---|
| O[C@H]1OC[C@H](Cl)O1 | -24.6 ± 0.5 |  |

* * *

From O=CO.OCCC1CO1

| product | reaction energy (kcal/mol) | kind |
|---|---|---|
| OC(O)OCCC1CO1 | -1.2 ± 0.4 | addition |
| O.O=COCCC1CO1 | -2.5 ± 0.4 |  |
| O=COCC(O)CCO | -27.7 ± 0.4 |  |
| OCC[C@H]1CO[C@H](O)O1 | -22.5 ± 0.4 |  |
| COC(CCO)OC=O | -22.2 ± 0.4 |  |
| O=C(O)C(CO)CCO | -39.0 ± 0.4 |  |
| O=COCOCCCO | -19.8 ± 0.4 |  |
| OCCC1(C(O)O)CO1 | -2.4 ± 0.4 | addition |

* * *

From N#CC1CO1.O=CO

| product | reaction energy (kcal/mol) | kind |
|---|---|---|
| N=C(OC=O)C1CO1 | -4.0 ± 0.6 | addition |
| N#CC(CO)OC=O | -24.7 ± 0.6 |  |
| OC(O)N=C=C1CO1 | 40.9 ± 0.6 | addition |
| N#CC(O)COC=O | -27.7 ± 0.6 |  |
| O=CO/N=C/C1CO1 | 30.5 ± 0.6 | addition |

* * *

From O=CO.OCC1CO1

| product | reaction energy (kcal/mol) | kind |
|---|---|---|
| OC(O)OCC1CO1 | 0.3 ± 0.3 | addition |
| O.O=COCC1CO1 | -1.2 ± 0.3 |  |
| O=COC(CO)CO | -26.6 ± 0.3 |  |
| O=COCC(O)CO | -27.8 ± 0.3 |  |
| OC[C@H]1OC[C@H](O)O1 | -19.1 ± 0.3 |  |
| OC[C@H]1O[C@H]1C(O)O | -2.2 ± 0.3 | addition |
| OC[C@H]1O[C@@H]1C(O)O | -3.3 ± 0.3 | addition |
| O=CC(CO)OCO | -10.3 ± 0.3 |  |

* * *

From CC(=O)C1CO1.O=CO

| product | reaction energy (kcal/mol) | kind |
|---|---|---|
| C[C@](O)(OC=O)[C@@H]1CO1 | -8.7 ± 0.4 | addition |
| C=C(OC(O)O)C1CO1 | 12.0 ± 0.4 | addition |
| C/C(OC(O)O)=C1/CO1 | 21.9 ± 0.4 | addition |